Loss of ethanol, calculated (gas phase, no zero-point energy; products apart; closed-shell steps only; ±0.5 kcal/mol)

(barrier, reaction energy; kcal/mol)
C=NC(O)(CF)OCC>>C=NC(=O)CF.CCO  43.1  11.9
CCO[C@H](O)[C@H](C)CC>>CCC(C)C=O.CCO  45.1  14.0
CCOP(N)CO>>CCO.N=PCO  54.2  42.5
CCOC(C)(C)CS>>CC(C)=CS.CCO  65.3  16.1
CCOP(N)CO>>CCO.N/P=C\O  67.5  35.5
N=C(CCO)CC(F)F>>CCO.N#CCC(F)F  105.2  10.7